Computed reactions, easiest found (electronic energies, gas phase; relative to separate molecules; ±1 kcal/mol)

# C=C/C=C/OC.O=C1C=C(Cl)C(=O)N1

| product | barrier (kcal/mol) | reaction energy (kcal/mol) | kind |
|---|---|---|---|
| CO[C@@H]1C=CC[C@H]2C(=O)NC(=O)[C@@]12Cl | 15.8 | -37.3 | [4+2] cycloaddition |
| CO[C@@H]1C=CC[C@@]2(Cl)C(=O)NC(=O)[C@@H]12 | 17.3 | -41.4 | [4+2] cycloaddition |